Calculated reaction energies (gas phase, electronic energies; products apart, ions in contact; from a machine-learned potential, ±0.03 eV)

# CC1=C[C@](N)(O)[C@@](C)(CN)O1

| product | reaction energy (eV) | kind |
|---|---|---|
| CC1=CC(=O)C(C)(CN)O1.N | -0.11 | loss of ammonia |
| CC1=CC(=N)C(C)(CN)O1.O | 0.13 | loss of water |
| C[C@@]12C[C@](N)(O)[C@@](C)(CN1)O2 | -0.51 |  |
| C/C(O)=C/C(N)(O)/C(C)=C/N | 0.34 |  |
| CC(=O)CC(N)(O)/C(C)=C/N | -0.19 |  |
| C=C(CN)C(N)(O)CC(C)=O | 0.17 |  |

# CN(C)N(C)C(C)(N)Cl

| product | reaction energy (eV) | kind |
|---|---|---|
| CC(=[NH2+])N(C)N(C)C.[Cl-] | -0.02 | dissociation |
| CC(=N)[NH+](C)N(C)C.[Cl-] | 1.30 | loss of chloride |
| C=C(N)Cl.CNN(C)C | 1.16 |  |
| C=NC(C)(N)Cl.CNC | -0.02 | loss of dimethylamine |
| CC(=N)Cl.CNN(C)C | 0.75 |  |

# C/C(=C/OF)CONS

| product | reaction energy (eV) | kind |
|---|---|---|
| CC1(C=O)CONS1.F | -3.94 | loss of hydrogen fluoride |